Addition, calculated reaction energy (gas phase, no zero-point energy; relative to separate molecules; closed-shell steps only; ±0.8 kcal/mol)

reaction energy in kcal/mol
- CCO/C=C/S.SC1CNC1 → CCOC(CS)N1CC(S)C1: -24.5
- CC1=CSC1C.C[C@H]1N[C@@H]1SN → C[C@@H]1SC[C@]1(C)[C@]1(C)N[C@@H]1SN: -21.6
- ClC1=CC12CS2.O=C1CC=C1S → O=C1C=C[C@]1(S)[C@@]1(Cl)C[C@@]12CS2: -46.9
- C/C(=C\N)CP.NN1CC=C1F → C[C@](C=N)(CP)[C@@]1(F)CCN1N: -37.5
- FC1NC=C1Cl.SC(S)Br → F[C@H]1N[C@H](S[C@@H](S)Br)[C@H]1Cl: -33.8
- COC(=O)/C=C/O.[CH2-][S+](C)C → [CH2-][S+](C)CC(CO)C(=O)OC: -22.1
- BOC1(C)CO1.F/C=C(/F)CCl → C[C@]1(OB[C@@H](F)[C@@H](F)CCl)CO1: -35.1
- CC(N)(F)CS.NC(S)C=S → C[C@](F)(CS)NSC[C@H](N)S: -7.9
- C=C1NC1S.CC1=CC=NC1 → C[C@H]1CN=C[C@@H]1CC1=N[C@H]1S: -25.4
- N#CC1(O)NN1.OC(F)[SiH3] → OC(F)[SiH2]/N=C/C1(O)NN1: -31.7
- C#C/C=C(/N)O.C/C=C/C=C=S → C#CC(C(=N)O)/C(S)=C\C=C\C: -25.1
- C/C(Cl)=C/P.O=CNNCO → C[C@H](Cl)[C@@H](P)N(C=O)NCO: -16.4
- CC#CC1[BH2-][OH+]1.CC1(N)NBS1 → C/C=C(/B1N[C@](C)(N)S1)[C@@H]1[BH2-][OH+]1: -43.5
- C/C(Cl)=C/P.O=CNNCO → C=C(Cl)C(P)OCNNCO: 14.8
- C=C1NOC1=S.SC(Cl)CCl → SC1=C(CC(S)(Cl)CCl)NO1: -10.4
- C=C(F)C1=NN1.F/C=C1/NS1 → C[C@](F)(C1=NN1)[C@H](F)C1=NS1: -32.5
- C=C=NCCC.N=C=C1C=NC1 → CCC/N=C(\C)C1N=CC1=C=N: -34.4
- C=C/C=C/NO.S/C=C1\CN1 → C/C=C\[C@H](NO)[C@@H]1N/C1=C/S: -22.1
- BrC#CC1=CB1.CC(O)(Cl)CO → CC(O)(Cl)COC(Br)=C=C1BC1: 4.2
- COCCN=S.NCSC1CO1 → COCCNSNCSC1CO1: -30.9
- COC(O)CP.N/C(Br)=C\O → CO[C@H](CP)O[C@@H](O)[C@H](N)Br: -21.2
- C=C=NP1CC1.CNSCOC → CNSCOCC/C=N\P1CC1: -23.6
- C/C(C#N)=C/S.NC/C(S)=C\F → C[C@](C#N)(C=S)[C@@H](F)[C@@H](S)CN: -16.0
- CC(=O)C(=O)Cl.O=C1[C@H]2C[C@@]12Cl → C=C(O[C@@]1(O)[C@H]2C[C@]21Cl)C(=O)Cl: -0.8
- C=C(C)C(C)=N.C=C=C/C=N\C → C=C=C[C@H](C[C@H](C)C(C)=N)N=C: -17.1